Calculated relative energies of isomers, kcal/mol (gas phase, no zero-point energy; best shapes found; machine-learned potential, ±0.5 kcal/mol)

CCC[Si](C)=S < C[Si]1(S)CCC1 < CC/C=[Si](/C)S < C=[Si](S)CCC
0, 2, 29, 30